Lowest calculated barriers found (gas phase, electronic energies; relative to separate molecules)

reaction, barrier, reaction energy (kJ/mol)
C[C@@H]1[C@H](C)[C@]12OC2=S>>C[C@@H]1[C@H](C)[C@@]12SC2=O  69 ± 3  -89 ± 2
C[C@@H]1[C@H](C)[C@]12OC2=S>>C[C@@H]1C(=O)C(=S)[C@@H]1C  93 ± 2  -135 ± 2
C[C@@H]1[C@H](C)[C@]12OC2=S>>C/C=C1/C(=O)SC1C  114 ± 2  -212 ± 2
C=CC(C)F.O=NC1=NNN1>>C[C@@H](F)[C@H]1CON=C2NNN21  74 ± 9  -154 ± 9
C=CC(C)F.O=NC1=NNN1>>C/C(F)=C/CONC1=NNN1  117 ± 9  -106 ± 9
C=CC(C)F.O=NC1=NNN1>>C[C@@H](F)[C@H](C)[C@]1(N=O)N=NN1  134 ± 9  -132 ± 9
C=CC(C)F.O=NC1=NNN1>>CC(F)CCN1NN=C1N=O  152 ± 9  -102 ± 9
C=CC(C)F.O=NC1=NNN1>>C[C@@H](F)[C@@H]1CN2NNC2=NO1  199 ± 9  -158 ± 9
C=CC(C)F.O=NC1=NNN1>>C=CC(F)CON=C1NNN1  207 ± 9  -92 ± 9
CN[C@@]1(C=O)N[C@@H]1C>>C/C=[NH+]/C(=C/[O-])NC  104 ± 2  33 ± 2
CN[C@@]1(C=O)N[C@@H]1C>>C=CN/C(=C\O)NC  153 ± 2  9 ± 2
CN[C@@]1(C=O)N[C@@H]1C>>CN[C]NC(C)C=O  183 ± 2  35 ± 2
CN[C@@]1(C=O)N[C@@H]1C>>C/N=C(\C=O)C(C)N  217 ± 9  -34 ± 2